Calculated reaction energies (electronic energies, gas phase; products apart; ±0.03 eV)

Start: C=C1CC(C(N)=S)N1C

| product | reaction energy (eV) |
|---|---|
| CC1=[N+](C)C(C(=N)[S-])C1 | 0.97 |
| C=C1CC(C(=N)S)N1C | 0.57 |
| C/N=C1/CC=C(N)SC1 | -0.27 |
| CN1[C@H]2C[C@H]2[C@@H]1C(N)=S | 0.70 |
| C=C1CCN1C.N=C=S | 0.99 |